Isomers, calculated energies in kcal/mol (electronic energies, gas phase; best shapes found; from a machine-learned potential, ±0.7 kcal/mol)

CN(C)C(CCF)N=C=O < CN(C)[C@H]1NC(=O)[C@H]1CF < CN(C)C(=N)C(C=O)CF
0.0, 8.6, 12.2

---

C[C@H]1CO[C@H](N)C[C@H]1C < C=C(C)C(C)COCN < CC(COCN)C1CC1
0.0, 23.3, 31.9

---

C[BH-](C#[O+])C(=O)O < O=C(O)C[BH2-]C#[O+] < CC1(O)BC(=O)O1
0.0, 0.4, 41.7

---

NC(=O)C1C=[N+]([O-])OC(=O)N1 < NC(=O)C1NC(=O)C=[N+]([O-])O1 < NC(=O)[C@H]1NC(=O)[C@@H]1[N+](=O)[O-] < NC(=O)/C=[NH+]\C(=O)C=[N+]([O-])[O-]
0.0, 0.3, 3.0, 24.3